Reactions found by calculation (electronic energies, gas phase; products apart; ±0.8 kcal/mol)

reactant: N#Cc1ccc([NH:1]C(=O)[NH2:2])cc1
product: N#Cc1ccc(/[N:1]=C(\[O-])[NH3+:2])cc1
bonds: broken N1-H3; formed N2-H3
barrier: 46.4 kcal/mol
reaction energy: 29.3 kcal/mol

reactant: N#Cc1ccc([NH:1][C:2](=O)[NH2:3])cc1
product: N#Cc1ccc([NH2:1])cc1.O=[C:2]=[NH:3]
bonds: broken N1-C2, N3-H4; formed N1-H4
barrier: 52.9 kcal/mol
reaction energy: 19.1 kcal/mol

reactant: N#Cc1ccc([NH:1]C(N)=O)[cH:2]c1
product: N#CC1=C[CH2:2]/C(=[N:1]/C(N)=O)C=C1
bonds: broken N1-H3; formed C2-H3
barrier: 79.4 kcal/mol
reaction energy: 30.9 kcal/mol

reactant: O=C(F)N=C=[C:1]=C(F)[SH:2]
product: O=C(F)N=C=[CH:1]C(F)=[S:2]
bonds: broken S2-H3; formed C1-H3
barrier: 33.5 kcal/mol
reaction energy: -20.2 kcal/mol

reactant: O=C(F)N=C=C=[C:1]([F:2])[SH:3]
product: O=C(F)N=C=C=[C:1]=[S:3].[FH:2]
bonds: broken C1-F2, S3-H4; formed F2-H4
barrier: 44.1 kcal/mol
reaction energy: -7.5 kcal/mol